Calculated reaction energies (electronic energies, gas phase; products apart; closed-shell steps only; from a machine-learned potential, ±0.7 kcal/mol)

OB(O)CO[C:1](C[SH:3])=[NH:2]>>OB(O)CO[C:1]1([NH2:2])C[S:3]1
broken S3–H4; formed C1–S3, N2–H4
ΔE = +13.4 kcal/mol

OB(O)C[O:1][C:2](CS)=[NH:3]>>OB(O)C[OH:1].SC[C:2]#[N:3]
broken O1–C2, N3–H4; formed O1–H4
ΔE = +13.6 kcal/mol

OB(O)[CH2:1]O[C:2](CS)=[NH:3]>>OB(O)[C@@H:1]1O[C@:2]1(CS)[NH2:3]
broken C1–H4; formed C1–C2, N3–H4
ΔE = +10.4 kcal/mol

OB(O)COC(=[NH:1])[CH2:2]S>>OB(O)CO/C([NH2:1])=[CH:2]\S
broken C2–H3; formed N1–H3
ΔE = +10.1 kcal/mol

N=[C:1](OCB(O)[OH:3])[CH2:2]S>>N=[C:1]1OCB(O)[O:3]1.S[CH3:2]
broken C1–C2, O3–H4; formed C1–O3, C2–H4
ΔE = +13.0 kcal/mol

OB(O)CO[C:1](=[NH:2])[CH2:3]S>>OB(O)CO[C:1]#[N:2].S[CH3:3]
broken C1–C3, N2–H4; formed C3–H4
ΔE = +26.8 kcal/mol

* * *

CP(C)CC([O:2][CH2:1][CH2:4]O)=[NH:3]>>CP(C)CC(=[O:2])[NH2:3].O[CH:4]=[CH2:1]
broken C1–O2, C4–H5; formed N3–H5
ΔE = -0.6 kcal/mol

CP(C)C[C:2]([O:1]CCO)=[NH:3]>>CP(C)C[C:2]#[N:3].OCC[OH:1]
broken O1–C2, N3–H4; formed O1–H4
ΔE = +9.8 kcal/mol

CP(C)CC(=N)O[CH2:1][CH2:2][OH:3]>>CP(C)CC(=N)O[CH3:1].[CH2:2]=[O:3]
broken C1–C2, O3–H4; formed C1–H4
ΔE = +20.4 kcal/mol

CP(C)C[C:2]([O:1]CCO)=[NH:3]>>CP(C)C/[CH:2]=[N:3]\[O:1]CCO
broken O1–C2, N3–H4; formed O1–N3, C2–H4
ΔE = +37.1 kcal/mol

* * *

N=C(Cc1ccc(Cl)cc1)OC[CH:1]1[CH2:2]C[CH2:3]1>>N=C(Cc1ccc(Cl)cc1)OC/[CH:1]=[CH:3]/C[CH3:2]
broken C1–C2, C3–H4; formed C2–H4
ΔE = -4.3 kcal/mol

N=C(Cc1ccc(Cl)cc1)OC[CH:1]1C[CH2:2][CH2:3]1>>N=C(Cc1ccc(Cl)cc1)OC[C:1](C[CH3:2])=[CH2:3]
broken C1–H4, C2–C3; formed C2–H4
ΔE = -3.7 kcal/mol

* * *

CP(C)[CH2:2]C(OCC1CC1)=[NH:1]>>CP(C)/[CH:2]=C(/OCC1CC1)[NH2:1]
broken C2–H3; formed N1–H3
ΔE = +5.3 kcal/mol

CP(C)CC(=N)O[CH2:1][CH:2]1C[CH2:3]1>>CP(C)CC(=N)O/[CH:1]=[CH:2]/C[CH3:3]
broken C1–H4, C2–C3; formed C3–H4
ΔE = -7.2 kcal/mol

CP(C)C[C:1](OCC1C[CH2:3]1)=[NH:2]>>CP(C)C[C@:1]1([NH2:2])OC[C@@H]2C[C@@H:3]21
broken C3–H4; formed C1–C3, N2–H4
ΔE = -5.7 kcal/mol

CP(C)[CH2:3][C:1](OCC1CC1)=[NH:2]>>C1CC1CO[C:1]#[N:2].CP(C)[CH3:3]
broken C1–C3, N2–H4; formed C3–H4
ΔE = +24.8 kcal/mol

* * *

Clc1ccc(CC([O:2][CH2:1][NH2:4])=[NH:3])cc1>>Clc1ccc(CC(=[O:2])[NH2:3])cc1.[CH2:1]=[NH:4]
broken C1–O2, N4–H5; formed N3–H5
ΔE = +7.0 kcal/mol

N=C(Cc1ccc(Cl)cc1)[O:2][CH2:1][NH2:3]>>N=C(Cc1ccc(Cl)cc1)[OH:2].[CH2:1]=[NH:3]
broken C1–O2, N3–H4; formed O2–H4
ΔE = +17.8 kcal/mol

* * *

N=C(CC([NH2:1])=[O:2])OCCCl>>N=C(CC(=[NH:1])[OH:2])OCCCl
broken N1–H3; formed O2–H3
ΔE = +16.0 kcal/mol

N=C(OCCCl)[CH2:1]C(N)=[O:2]>>N=C(OCCCl)/[CH:1]=C(\N)[OH:2]
broken C1–H3; formed O2–H3
ΔE = +16.6 kcal/mol

NC(=O)[CH2:2]C(OCCCl)=[NH:1]>>NC(=O)/[CH:2]=C(/OCCCl)[NH2:1]
broken C2–H3; formed N1–H3
ΔE = +5.3 kcal/mol

NC(=O)C[C:2]([O:1]CCCl)=[NH:3]>>ClCC[OH:1].NC(=O)C[C:2]#[N:3]
broken O1–C2, N3–H4; formed O1–H4
ΔE = +12.7 kcal/mol

N=C(CC(N)=O)O[CH2:1][CH2:2][Cl:3]>>N=C(CC(N)=O)O[CH:1]=[CH2:2].[ClH:3]
broken C1–H4, C2–Cl3; formed Cl3–H4
ΔE = +20.3 kcal/mol